Calculated reactions, lowest barriers found (electronic energies, gas phase; closed-shell steps only; machine-learned potential)

Reactions of O=C(NO)C1CC1
  O/N=C(/O)C1CC1   barrier 2.04 ± 0.02 eV, ΔE = 0.30 ± 0.02 eV  ([1,3] hydrogen shift)
  CCC1O/C1=N\O   barrier 2.95 ± 0.02 eV, ΔE = 1.25 ± 0.02 eV
  C=C/C=C(\O)NO   barrier 3.19 ± 0.09 eV, ΔE = 0.63 ± 0.02 eV
  ONC(O)=C1CC1   barrier 3.28 ± 0.02 eV, ΔE = 1.57 ± 0.02 eV  ([1,3] hydrogen shift)